Isomers, calculated energies in kcal/mol (gas phase, electronic energies; best shapes found; machine-learned potential, ±0.7 kcal/mol)

isomer,energy
CCOC(=S)CCC(C)=O,0
CCOC(=S)C/C=C(/C)O,9
CCOC1=CCC(C)(O)S1,10
C=C(O)CCC(=S)OCC,13
CCOC1(S)CC=C(C)O1,14
CCO/C(S)=C\CC(C)=O,19

isomer,energy
CS(=O)COC(=S)C[Si](C)(C)C,0
[CH2-][S+]1COC(S)(C[Si](C)(C)C)O1,24
[CH2-][S+](O)COC(=S)C[Si](C)(C)C,29
C[S+](O)[CH-]OC(=S)C[Si](C)(C)C,30

isomer,energy
C/C(=C/N)PBr,0
C/C(Br)=C(/N)P,19
C[C@@]1(Br)P[C@@H]1N,25

isomer,energy
Fc1ccc(COc2cccs2)cc1,0
C#CCC(=S)OCc1ccc(F)cc1,35
C#C/C=C(/S)OCc1ccc(F)cc1,47
Fc1ccc(COC2C=C=CS2)cc1,74

isomer,energy
CP(C)CSC(=O)CCl,0
CP(C)COC(=S)CCl,14
CP(C)CO/C(S)=C\Cl,31

isomer,energy
C[C@@H]1C[C@@](O)(S)[C@@H](N)N1N,0
CC(C)N(N)C(N)C(=O)S,0
CC(C)N(N)C(N)C(O)=S,5
CC(CC(O)=S)N(N)CN,6
C[C@H](C[C@@H](O)S)N(N)C=N,10